Calculated reactions, lowest barriers found (electronic energies, gas phase; products apart; machine-learned potential)

reaction, barrier, reaction energy (kcal/mol)
C=C(C)C(F)NC(C)C >> C=C(C)/C=N/C(C)C.F  35 ± 1  8 ± 1
C=C(C)C(F)NC(C)C >> C/C(=C\NC(C)C)CF  46 ± 1  3 ± 1
C=C(C)C(F)NC(C)C >> CC(C)N1C(F)C1(C)C  78 ± 1  12 ± 1
C=C(C)C(F)NC(C)C >> C=C(C)C(N)F.C=CC  78 ± 1  20 ± 1
C=C(C)C(F)NC(C)C >> C.C=C(C)C(F)/N=C/C  90 ± 2  16 ± 1
C=C(C)C(F)NC(C)C >> C=C(C)C(F)NCCC  115 ± 1  2 ± 1
N=CB1CCC(=N)N1CO >> C=O.N=CB1CCC(N)=N1  28 ± 1  30 ± 1
N=CB1CCC(=N)N1CO >> C=O.N=CB1CCC(=N)N1  74 ± 1  21 ± 1
N=CB1CCC(=N)N1CO >> C=[NH+][B-]12CCC(=N)N1CO2  74 ± 1  8 ± 1
N=CB1CCC(=N)N1CO >> N=C[B-]12CC1C(=N)[NH+]2CO  94 ± 1  53 ± 1
CN=C=C1OCNN1CCO >> C/N=C/C12OCCN1NCO2  30 ± 1  -33 ± 1
CN=C=C1OCNN1CCO >> C/N=C/C1=NNCO1.C=CO  47 ± 1  -13 ± 1
CN=C=C1OCNN1CCO >> C=NN(CCO)C(=O)/C=N\C  49 ± 1  -33 ± 1
CN=C=C1OCNN1CCO >> C=CN1NCOC1=C=NC.O  78 ± 1  12 ± 1